Addition: 6 computed examples (electronic energies, gas phase; relative to separate molecules; closed-shell steps only)

(barrier, reaction energy; kcal/mol)
C=P.CC(=C=O)C(=O)O → CPOC(=O)C(C)=C=O: 12.5 ± 0.6, -33.7 ± 0.6
C=P.O=C=CCBr → O=C(/C=C/Br)CP: 27.7 ± 0.5, -30.2 ± 0.5
CC(=C=O)Cc1ccccc1.CCO → CCOC(=O)C(C)Cc1ccccc1: 41.0 ± 0.6, -42.4 ± 0.6
C=P.CC(=O)CCC=C=O → CC(=O)CCC#COCP: 41.3 ± 0.7, 16.1 ± 0.7
C=COC.CC(=C=O)C=O → C=C(C=O)C(=O)C(C)OC: 45.6 ± 0.4, -19.5 ± 0.4
O=C=CCF.Oc1ccccc1 → O=C(/C=C\F)C1(O)C=CC=CC1: 63.8 ± 0.9, 8.1 ± 0.8